Calculated start, saddle point and product (gas phase, electronic energies; machine-learned potential, ±0.4 kcal/mol)

FC1(F)CNOC1S → ONCC(F)(F)C=S

13
reactant, positions in Å
F 0.71 1.49 1.09
C -0.18 0.95 0.22
F -0.90 1.98 -0.27
C -1.07 -0.10 0.88
N -0.65 -1.37 0.32
O -0.28 -1.00 -1.02
C 0.50 0.17 -0.91
S 2.23 -0.17 -0.47
H -2.10 0.10 0.60
H -0.96 -0.09 1.96
H 0.23 -1.65 0.75
H 0.44 0.69 -1.86
H 2.45 -0.89 -1.57

13
transition state, 42.0 kcal/mol above the reactant
F 0.68 1.44 1.23
C -0.13 0.98 0.27
F -0.90 2.03 -0.13
C -1.00 -0.17 0.77
N -0.34 -1.39 0.33
O 0.06 -1.02 -1.04
C 0.66 0.42 -0.93
S 2.36 -0.04 -0.76
H -1.98 -0.11 0.31
H -1.08 -0.17 1.85
H 0.57 -1.44 0.80
H 0.36 0.91 -1.85
H 1.15 -1.31 -1.11

13
product, +12.3 kcal/mol relative to the reactant
F 0.92 0.93 1.48
C 0.14 1.01 0.38
F -0.53 2.20 0.46
C -0.90 -0.10 0.45
N -0.37 -1.45 0.45
O 0.15 -1.71 -0.86
C 0.97 1.06 -0.88
S 2.56 0.85 -0.95
H -1.60 0.00 -0.37
H -1.44 0.05 1.39
H 0.45 -1.48 1.05
H 0.38 1.26 -1.77
H -0.33 -2.51 -1.11

Bond lengths, start to saddle to product (Å; atoms in order): O6–C7 1.41, 1.56, 2.89; S8–H13 1.34, 1.79, 4.43; O6–H13 2.78, 1.13, 0.96


C=CCO/C=C/C=O → C=CCC(C=O)C=O ([3,3] sigmatropic shift)

16
reactant, positions in Å
C -0.78 -0.14 -1.16
C -1.30 -0.71 -0.06
O -0.67 -1.07 1.07
C 0.74 -0.84 1.14
C 1.06 0.58 1.44
C 1.95 1.30 0.76
C -1.69 0.12 -2.28
O -1.35 0.62 -3.33
H 0.25 0.15 -1.27
H -2.35 -0.95 -0.01
H 1.07 -1.49 1.95
H 1.22 -1.17 0.22
H 0.54 1.02 2.29
H 2.18 2.32 1.03
H 2.47 0.88 -0.10
H -2.74 -0.18 -2.11

16
transition state, 35.8 kcal/mol above the reactant
C -0.44 -0.22 -1.19
C -1.04 -0.91 -0.15
O -0.45 -1.76 0.57
C 1.14 -0.93 1.54
C 0.83 0.42 1.42
C 1.00 1.04 0.21
C -1.20 0.79 -1.92
O -0.78 1.39 -2.90
H 0.47 -0.59 -1.64
H -2.05 -0.58 0.15
H 0.94 -1.47 2.45
H 1.83 -1.38 0.85
H 0.18 0.87 2.16
H 0.63 2.04 0.03
H 1.75 0.68 -0.48
H -2.20 1.01 -1.52

16
product, -7.6 kcal/mol relative to the reactant
C -0.44 -0.21 -0.87
C -1.74 -0.63 -0.23
O -2.04 -1.78 0.01
C 2.06 -0.34 1.70
C 0.79 -0.16 1.34
C 0.37 0.64 0.15
C -0.71 0.67 -2.07
O -0.22 0.49 -3.15
H 0.13 -1.08 -1.18
H -2.42 0.20 0.04
H 2.32 -0.92 2.57
H 2.87 0.09 1.12
H 0.00 -0.61 1.94
H -0.25 1.49 0.46
H 1.25 1.04 -0.35
H -1.39 1.52 -1.89

Changing bonds at start, saddle and product (Å; atoms numbered as listed): O3–C4 1.43, 2.04, 4.66; C1–C6 3.63, 2.38, 1.55